Calculated reactions (electronic energies, gas phase; closed-shell steps only; ±0.9 kcal/mol)

{"reactant": "COc1ccc(CO[SiH2][SiH3])cc1", "reactions_kcal_mol": [{"product": "C=O.[SiH3][SiH2]OCc1ccccc1", "barrier": 108.5, "type": "loss of formaldehyde"}]}